Hydrogen shift, calculated (gas phase, no zero-point energy; closed-shell steps only)

(reaction energy; kcal/mol)
S=NC1=[NH+]CC=C1[N-]Br>>S=NC1=NCC/C1=N\Br  -13.3 ± 2.1
S=NC1=[NH+]CC=C1[N-]Br>>S=NC1=NCC/C1=N/Br  -9.2 ± 2.1
CC(=O)OC(=O)Cc1ccccc1>>CC(=O)OC(=O)/C=C1/C=CC=CC1  26.9 ± 0.6
CO[C@@H]1C(=O)C2=N[C@@H]1CCO2>>COC1=C([O-])C2=[NH+]C1CCO2  -2.2 ± 0.8
C=CCC1(F)CCO1>>C=CCC1(F)[CH-]C[OH+]1  87.0 ± 0.6
BrC1=CSCC=C1>>BrC1C=C[CH-][S+]=C1  27.1 ± 0.5
CC1COCCN1CS>>CC1CO[CH-]C[NH+]1CS  73.4 ± 0.6
FC1CN=CCN1>>FC1C=N[CH-]C[NH2+]1  54.7 ± 0.5
CCCC1=C2C(=S)NN2N1>>CCCC1=NN2[NH2+]C([S-])=C12  21.2 ± 0.8
CC1CCNCC1>>CC1[CH-]C[NH2+]CC1  69.7 ± 0.5
C[Si@@H]1CN[C@@H](N)CN1>>C[SiH]1CN[C-](N)C[NH2+]1  76.7 ± 0.6
CC(=N)N1[C@@H](C)BN[C@@H]1Br>>CC(=N)N1C(Br)=[NH+][BH2-]C1C  28.6 ± 0.7